Computed activation energies (gas phase, electronic energies; ±0.4 kcal/mol)

product, barrier (kcal/mol)

Start: C[C@@]12CC[C@@H](OC1=O)O2
CC1(C(=O)O)CC=CO1	47.7
C=C1CCC(O)OC1=O	73.6